Calculated reactions, lowest barriers found (electronic energies, gas phase; closed-shell steps only; from a machine-learned potential, ±3 kJ/mol)

reaction, barrier, reaction energy (kJ/mol)
CC1=CC(C)CN([SiH3])C1>>C=C(C)/C=C(/C)CN[SiH3]  305  62